Calculated barriers (gas phase, electronic energies; relative to separate molecules; machine-learned potential, ±0.7 kcal/mol)

reactant: C(=[CH2:3])[OH:4].O=C/[CH:2]=[CH:1]\c1ccc(F)cc1
product: O=C[CH:2]([CH2:1]c1ccc(F)cc1)[CH2:3]C=[O:4]
bonds: broken O4–H5; formed C1–H5, C2–C3
barrier: 31.2 kcal/mol

reactant: C=C(NC)C(OC)([NH2:1])[SH:2]
product: C=C(NC)C(OC)([NH3+:1])[S-:2]
bonds: broken S2–H3; formed N1–H3
barrier: 31.9 kcal/mol

reactant: C=C(NC)[C:1](N)([SH:2])[O:3]C
product: C=C(NC)[C:1](N)=[S:2].C[OH:3]
bonds: broken C1–O3, S2–H4; formed O3–H4
barrier: 34.7 kcal/mol

reactant: CNC(=[CH2:1])[C:2](N)(S)[O:3][CH3:4]
product: CN/C([CH3:1])=[C:2](\N)S.[O:3]=[CH2:4]
bonds: broken C2–O3, C4–H5; formed C1–H5
barrier: 49.9 kcal/mol

reactant: CNC(=[CH2:1])[C:2](N)(S)[O:3][CH3:4]
product: CN/C([CH3:1])=[C:2](/N)S.[O:3]=[CH2:4]
bonds: broken C2–O3, C4–H5; formed C1–H5
barrier: 54.2 kcal/mol

reactant: C=C(NC)[C:1](S)([NH2:2])[O:3]C
product: C=C(NC)[C:1](S)=[NH:2].C[OH:3]
bonds: broken C1–O3, N2–H4; formed O3–H4
barrier: 54.9 kcal/mol

reactant: COC(N)(S)C(=[CH2:1])[NH:2]C
product: COC(N)(S)/C([CH3:1])=[N:2]\C
bonds: broken N2–H3; formed C1–H3
barrier: 71.1 kcal/mol

reactant: C=C(OC)[C:1]1=[N:2][CH2:3]C=C[O:4]1
product: C(C=[O:4])=[CH2:3].C=C(OC)[C:1]#[N:2]
bonds: broken C1–O4, N2–C3
barrier: 43.5 kcal/mol

reactant: C=C(OC)C1=N[CH2:1][CH:2]=[CH:3][O:4]1
product: C=C(OC)C(N=[CH2:1])=[O:4].[CH:2]#[CH:3]
bonds: broken C1–C2, C3–O4
barrier: 67.6 kcal/mol

reactant: COC(C1=N[CH2:2]C=CO1)=[CH2:1]
product: CO/C(=C1/N=[CH:2]C=CO1)[CH3:1]
bonds: broken C2–H3; formed C1–H3
barrier: 82.2 kcal/mol